Computed reactions, easiest found (gas phase, electronic energies; reactants and products apart; machine-learned potential, ±0.6 kcal/mol)

Start: CC(=O)/C=C/C(C)C.O

| product | reaction energy (kcal/mol) | barrier (kcal/mol) | kind |
|---|---|---|---|
| CC(=O)CC(O)C(C)C | -13.3 | 52.2 | addition |
| CC(=O)C(O)CC(C)C | -12.6 | 62.0 | addition |

Start: C=CC(=O)C[N+](=O)[O-].O

| product | reaction energy (kcal/mol) | barrier (kcal/mol) | kind |
|---|---|---|---|
| C=CC(=O)/C=[N+](/[O-])O.O | 2.1 | 34.6 |  |
| O=C(CCO)C[N+](=O)[O-] | -12.4 | 51.0 | addition |
| CC(O)C(=O)C[N+](=O)[O-] | -14.7 | 58.7 | addition |
| C=CC(=O)CO.O=NO | 0.6 | 59.8 |  |